Computed reactions and their energies (electronic energies, gas phase; relative to separate molecules; products apart, ions in contact; closed-shell steps only)

# BO.O=[N+]([O-])CF

| product | reaction energy (kJ/mol) |
|---|---|
| [O-][NH+](CF)OBO | -135 ± 2 |
| [O-]/[N+](=C/F)O[BH2-][OH2+] | +11 ± 2 |
| B[O-].O=[N+](O)CF | +143 ± 2 |
| CF.O=NOBO | -179 ± 2 |
| BO[N+]([O-])(O)CF | +142 ± 2 |
| BOCF.O=NO | -14 ± 2 |

# CN(C)C.FCOc1ccccc1

| product | reaction energy (kJ/mol) |
|---|---|
| C[N+](C)(C)CF.[O-]c1ccccc1 | +96 ± 4 |

# CS(=O)CF.F

| product | reaction energy (kJ/mol) |
|---|---|
| CSO.FCF | -12 ± 2 |
| C.O=S(F)CF | -4 ± 2 |

# CCC(C)(N)OC(=O)OC

| product | reaction energy (kJ/mol) |
|---|---|
| CCC(C)=N.COC(=O)O | +63 ± 3 |
| C=C(N)CC.COC(=O)O | +81 ± 3 |
| C/C=C(/C)N.COC(=O)O | +75 ± 3 |
| C.CCC(=N)OC(=O)OC | +73 ± 3 |